Loss of methylamine: 6 computed examples (gas phase, electronic energies; closed-shell steps only; machine-learned potential, ±2 kJ/mol)

barrier in kJ/mol
CNC(C)(O)NS>>CC(=O)NS.CN  152
CN/C(C)=C\C(Cl)(Cl)NC>>C/N=C(\C)C=C(Cl)Cl.CN  177
CC(C)COCN>>CC(C)C=O.CN  290
CCC(N)(CO)NC>>CC/C(N)=C/O.CN  317
C[C@@H](O)[C@](O)(CN)/N=C/[SiH3]>>CC(O)C(=O)/N=C/[SiH3].CN  358
NCC1(P)CC1>>CN.P=C1CC1  359